Calculated relative energies of isomers, eV (electronic energies, gas phase; best shapes found; ±0.03 eV)

| isomer | energy |
|---|---|
| C[C@@H]1CCCN(C)[C@H]1C | 0.00 |
| CCC/N=C(\C)C(C)C | 0.25 |
| C/C=C(\C)N(C)CCC | 0.77 |

| isomer | energy |
|---|---|
| C/C(O)=C(/C)C(=N)C(O)P | 0.00 |
| C=C(O)[C@@H](C)[C@@]1(N)P[C@@H]1O | 0.24 |
| C=C(O)/C(C)=C(\N)C(O)P | 0.29 |